Loss of methane, calculated (electronic energies, gas phase; closed-shell steps only; from a machine-learned potential)

(barrier; kcal/mol)
CC(=O)NCN(C=O)CC(F)(F)F>>C.O=C=NCN(C=O)CC(F)(F)F  89.7 ± 0.9
CCPC(C)(O)OC>>C.CCPC(=O)OC  80.4 ± 0.6
CC(C)=C=C(S)C(C)(C)C>>C.CC#CC(=S)C(C)(C)C  78.9 ± 0.7
C=C(C)[C@](C)(CC)C[C@@H](C)O>>C.C=C(C)C(C)(/C=C/O)CC  117.7 ± 0.4
CP1CN=CC(C)(CN)C1>>C.CP1C=NC=C(CN)C1  73.8 ± 0.7
C/C(N)=N\[SiH3]>>C.N=C=N[SiH3]  87.9 ± 0.3